Isomers, calculated energies in kJ/mol (electronic energies, gas phase; best shapes found; from a machine-learned potential, ±2 kJ/mol)

| isomer | energy |
|---|---|
| CC(F)=C=PC#N | 0 |
| CP=C=C(F)C#N | 30 |
| CP(C#N)C#CF | 64 |
| [C-]#[N+]C(F)=C=PC | 119 |
| C=P(=C=CF)C#N | 185 |

---

| isomer | energy |
|---|---|
| CC[C@@]1(SN)CC[C@@H](O)S1 | 0 |
| CCC(CC)(SN)SC=O | 36 |
| CCC(S)(CCC=O)SN | 54 |